Addition: 10 computed examples (gas phase, electronic energies; relative to separate molecules; closed-shell steps only; machine-learned potential)

(barrier, reaction energy; kJ/mol)
- CC(=O)CCO.CS → CC(O)(CS)CCO: 340 ± 2, -37 ± 2
- NCC=O.P → NCCOP: 250 ± 2, -80 ± 1
- CC(C)(C)CC=O.NO → CC(C)(C)CC(O)NO: 122 ± 3, -67 ± 3
- CC=O.c1ccncc1 → CC(=O)C1C=CCC=N1: 221 ± 3, 18 ± 3
- C#CCC=O.Nc1ccccc1 → C=C(CC=O)C1C=CC=CC1=N: 185 ± 4, -43 ± 4
- C=CC=C.O=CCCl → C=CCCO/C=C/Cl: 178 ± 2, -18 ± 2
- Br.COCC=O → COCC(O)Br: 73 ± 2, -63 ± 2
- C=CCC(C)=O.NN → CC(=O)CC(C)NN: 188 ± 2, -101 ± 2
- O=CCc1cccs1.[SiH4] → O=CCC1([SiH3])C=CCS1: 187 ± 3, -32 ± 3
- N.O=CCc1ccncc1 → NC(O)Cc1ccncc1: 119 ± 3, -54 ± 3